[1,4] shift of a group, calculated (electronic energies, gas phase; closed-shell steps only)

(barrier, reaction energy; kcal/mol)
- [S-]CC1CO1 → [O-]C1CSC1: 27 ± 1, 2 ± 1
- S=C1BSC1 → [S-]BC1=[S+]C1: 40 ± 2, 33 ± 2
- [S-]CC1CC1 → [CH2-]C1CSC1: 48 ± 1, 39 ± 1
- COCC[S-] → CSCC[O-]: 61 ± 1, 13 ± 1